Computed reactions, easiest found (electronic energies, gas phase; products apart; ±2 kJ/mol)

# N[C@@H]1N=CO[C@]1(F)S

| product | reaction energy (kJ/mol) | barrier (kJ/mol) |
|---|---|---|
| F.NC1N=COC1=S | +35 | 181 |
| NC(/N=C\O)C(F)=S | +33 | 194 |
| NC(NC=O)C(F)=S | -15 | 203 |
| F.Nc1ncoc1S | 0 | 232 |
| NC(/N=C\S)C(=O)F | -2 | 266 |
| N/C(=N/C=O)C(F)S | -12 | 290 |
| NC/N=C\OC(F)=S | +78 | 306 |
| N[C@H]1N=C[C@@](F)(S)O1 | +12 | 318 |